[R]CS with 1,3-butadiene (addition): computed barriers against R (gas phase, no zero-point energy; relative to separate molecules; lowest routes found; machine-learned potential, ±0.6 kcal/mol)

R = isopropyl: C=CC=C.CC(C)CS → C/C=C\CSCC(C)C

barrier, kcal/mol
C=CC=C.CS(=O)CS → C/C=C\CSCS(C)=O: 30
C=CC=C.CP(C)CS → C/C=C\CSCP(C)C: 32
C=CC=C.O=C(O)CS → C/C=C\CSCC(=O)O: 34
C=CC=C.CC(C)CS → C/C=C\CSCC(C)C: 34
C#CCCS.C=CC=C → C#CCCSC/C=C\C: 36